Loss of ethylene, calculated (gas phase, no zero-point energy; closed-shell steps only; ±0.6 kcal/mol)

(barrier; kcal/mol)
CCCC#CC(C)CS → C=C.C=C=CC(C)CS: 60.8
CC/N=C(\O)C(C)C=S → C=C.CC(C=S)C(=N)O: 76.8
SC1CCCC1 → C=C.CCC=S: 92.1
CCC1([SiH2]C)CC2=C1CCC2 → C=C.C[SiH2]C1=C2CCCC2C1: 58.5
C=C(N)OCC → C=C.CC(N)=O: 42.3
C=C(CC)C(=O)C(C)Cl → C=C.C=C=C(O)C(C)Cl: 73.3
CCN(C)C#CC#CS → C=C.CN=C=CC#CS: 51.5
CCN(C)C(=C=O)OC → C/N=C(\C=O)OC.C=C: 44.9
CCN1C=C[C@H]2CO[C@H]21 → C1=N[C@@H]2OC[C@@H]2C1.C=C: 64.5
CCC1(O)CC(=O)C1=C=O → C=C.O=CC1=C(O)CC1=O: 69.8
C=N[C@]1(C)C[C@]1(N)OCC → C=C.C=N[C@]1(C)C[C@]1(N)O: 71.6
CCOC(OC)C(N)=S → C=C.COC(O)C(N)=S: 68.2